Easiest reactions found, calculated (electronic energies, gas phase; relative to separate molecules; closed-shell steps only; from a machine-learned potential, ±0.04 eV)

C#CC/C=C/O.CCC#CN1NO1

| product | barrier (eV) | reaction energy (eV) |
|---|---|---|
| C#CC/C=C/O/C(=C/CC)N1NO1 | 2.23 | -1.56 |

C#CC(Cl)=C=O.NC1(NO)CC1

| product | barrier (eV) | reaction energy (eV) |
|---|---|---|
| C#C[C@@]1(Cl)C[C@@](N)(NO)CC1=O | 1.59 | -2.44 |
| NC1(NO/C=C/C(Cl)=C=O)CC1 | 1.82 | -1.49 |